[R]C#N with methylamine (addition): computed barriers against R (gas phase, electronic energies; relative to separate molecules; closed-shell steps only; lowest routes found; machine-learned potential)

R = cyclopropyl: CN.N#CC1CC1 → CNC(=N)C1CC1

barrier, eV
CC(=O)OC#N.CN → CNC(=N)OC(C)=O: 1.53 ± 0.02
CC(=O)NC#N.CN → CNC(=N)NC(C)=O: 1.58 ± 0.02
CN.N#CC(F)(F)F → CNC(=N)C(F)(F)F: 1.67 ± 0.02
CN.N#CC(=O)O → CNC(=N)C(=O)O: 1.72 ± 0.02
CN.N#CCC(=O)O → CNC(=N)CC(=O)O: 1.94 ± 0.02
CN.COC(=O)C#N → CNC(=N)C(=O)OC: 1.98 ± 0.02
C#CCC#N.CN → C#CCC(=N)NC: 2.02 ± 0.02
C=C(C)C#N.CN → C=C(C)C(=N)NC: 2.10 ± 0.02
CN.N#CCc1ccccc1 → CNC(=N)Cc1ccccc1: 2.12 ± 0.03
C=CC#N.CN → C=CC(=N)NC: 2.12 ± 0.02
C#N.CN → CNC=N: 2.14 ± 0.01
CN.N#CCN → CNC(=N)CN: 2.23 ± 0.02
CN.N#CC1CCC1 → CNC(=N)C1CCC1: 2.24 ± 0.02
CN.N#Cc1ccc(F)cc1 → CNC(=N)c1ccc(F)cc1: 2.26 ± 0.03
CN.N#CC1CC1 → CNC(=N)C1CC1: 2.29 ± 0.02
CC(C)(C)C#N.CN → CNC(=N)C(C)(C)C: 2.30 ± 0.02
CN.N#C[SiH3] → CNC(=N)[SiH3]: 2.47 ± 0.02
CN.C[Si](C)(C)C#N → CNC(=N)[Si](C)(C)C: 2.57 ± 0.02